Calculated reactions, lowest barriers found (gas phase, no zero-point energy; reactants and products apart; from a machine-learned potential, ±0.04 eV)

Br.CC(=O)NC1=CC(=O)C=CC1=O
  CC(=O)NC1(Br)CC(=O)C=CC1=O   ΔE = -0.36 eV, activation energy 1.59 eV  (addition)
  CC(=O)N[C@@H]1C(=O)C=CC(=O)[C@H]1Br   ΔE = -0.13 eV, activation energy 2.09 eV  (addition)
  CC(=O)NC1=CC(=O)C(Br)CC1=O   ΔE = -0.56 eV, activation energy 2.15 eV  (addition)
  CC(=O)NC1=CC(=O)CC(Br)C1=O   ΔE = -0.53 eV, activation energy 2.17 eV  (addition)

N#C/C(Br)=C/F.O/C=C/Br
  N#C[C@@H](Br)[C@H](F)[C@H](Br)C=O   ΔE = -1.47 eV, activation energy 1.17 eV  (addition)
  N#C[C@@](Br)(CF)[C@H](Br)C=O   ΔE = -1.34 eV, activation energy 1.50 eV  (addition)

O=CNC(Oc1ccccc1)C(=O)O
  OC1(O)OC=NC1Oc1ccccc1   ΔE = +0.69 eV, activation energy 2.15 eV
  O=C/N=C/C(=O)O.O=C1C=CC=CC1   ΔE = +2.01 eV, activation energy 2.41 eV
  O=CN/C=C(\O)OC1C=CC=CC1=O   ΔE = +1.87 eV, activation energy 2.57 eV  ([3,3] sigmatropic shift)
  O.O=C/N=C\Oc1ccccc1.[C-]#[O+]   ΔE = +1.65 eV, activation energy 3.36 eV
  O=C(O)[C@@H]1N=CO[C@@H]2C=CC=C[C@H]2O1   ΔE = +2.10 eV, activation energy 3.66 eV
  O=CN1[C@@H]2CC=CC=C2O[C@@H]1C(=O)O   ΔE = +1.01 eV, activation energy 4.19 eV
  O=CN1[C@@H](C(=O)O)O[C@@H]2C=CC=C[C@H]21   ΔE = +1.44 eV, activation energy 4.22 eV

O=C1C=CC(=O)C(Cl)=C1.c1ccncc1
  O=C1C=C(Cl)C(=O)[C@@H]2[C@H]1[C@@H]1C=C[C@H]2N=C1   ΔE = -0.08 eV, activation energy 1.03 eV  ([4+2] cycloaddition)
  O=C1C(Cl)=CC(=O)[C@@H]2[C@H]1[C@@H]1C=C[C@H]2N=C1   ΔE = -0.07 eV, activation energy 1.03 eV  ([4+2] cycloaddition)
  O=C1C(Cl)=CC2=C[C@@H]1[C@@H]1C=CC=N[C@@H]1O2   ΔE = +2.75 eV, activation energy 3.35 eV  ([4+2] cycloaddition)